Easiest reactions found, calculated (electronic energies, gas phase; products apart; ±3 kJ/mol)

reaction, barrier, reaction energy (kJ/mol)
CC(=O)NC/C=C\C(=O)OO >> C/C(O)=[NH+]/C=C\C=C(\[O-])OO  163  147
CC(=O)NC/C=C\C(=O)OO >> CC(=O)N[C@@H]1C[C@@H]1C(=O)OO  258  21
CC(=O)NC/C=C\C(=O)OO >> C=C1NCC(CC(=O)OO)O1  269  67
CC(=O)NC/C=C\C(=O)OO >> CC1=NCC(CC(=O)OO)O1  296  2
CC(=O)NC/C=C\C(=O)OO >> C.O=C=NC/C=C\C(=O)OO  372  76